Calculated reaction path (electronic energies, gas phase; from a machine-learned potential, ±0.5 kcal/mol)

ClC1ONS1 → N=S.O=CCl (retro-[2+2] cycloaddition)

7
reactant, positions in Å
Cl 1.051 1.706 0.428
C 0.488 0.005 0.566
O -0.909 -0.088 0.575
N -1.097 -0.549 -0.803
S 0.634 -0.964 -0.943
H 0.941 -0.393 1.466
H -1.208 0.330 -1.316

7
transition state, 26 kcal/mol above the reactant
Cl 1.608 1.699 0.717
C 0.440 0.392 0.536
O -0.814 0.870 0.331
N -0.939 -0.960 -0.548
S 0.588 -0.578 -1.057
H 0.557 -0.299 1.370
H -1.539 -1.078 -1.376

7
product, -26 kcal/mol relative to the reactant
Cl 1.518 1.354 1.252
C -0.206 1.253 0.844
O -0.893 2.208 0.738
N -0.193 -1.613 -0.711
S 0.345 -0.758 -1.910
H -0.497 0.209 0.719
H -0.174 -2.607 -0.958

Bond lengths, start to saddle to product (Å; atoms in order): C2–S5 1.80, 1.87, 3.46; O3–N4 1.46, 2.03, 4.15


C=CO/C(Cl)=C\C → C=C[C@]1(Cl)O[C@@H]1C

14
reactant, positions in Å
C 2.740 0.679 0.153
C 1.699 -0.113 -0.065
O 0.514 0.091 0.607
C -0.438 -0.868 0.472
Cl 0.058 -2.461 0.957
C -1.682 -0.605 0.086
C -2.144 0.747 -0.352
H 2.695 1.477 0.876
H 3.648 0.520 -0.406
H 1.697 -0.931 -0.771
H -2.387 -1.423 0.112
H -1.320 1.454 -0.379
H -2.907 1.132 0.324
H -2.589 0.690 -1.346

14
transition state, 47 kcal/mol above the reactant
C 1.277 0.908 -0.291
C 1.252 -0.310 0.388
O 0.471 -0.405 1.556
C -0.331 -1.130 0.708
Cl -0.250 -2.852 0.940
C -1.314 -0.581 -0.095
C -1.366 0.805 -0.314
H 1.206 1.805 0.314
H 1.949 0.970 -1.137
H 1.882 -1.162 0.178
H -1.822 -1.267 -0.757
H -0.051 0.987 -0.709
H -1.251 1.456 0.544
H -2.068 1.162 -1.056

14
product, 0 kcal/mol relative to the reactant
C 1.486 0.864 -0.468
C 1.174 -0.333 0.369
O 0.299 -0.120 1.504
C -0.161 -0.932 0.467
Cl -0.228 -2.662 0.855
C -1.357 -0.493 -0.288
C -2.043 0.600 0.035
H 2.177 1.515 0.067
H 1.963 0.554 -1.398
H 1.998 -1.001 0.597
H -1.648 -1.127 -1.114
H 0.584 1.424 -0.700
H -1.748 1.208 0.876
H -2.912 0.893 -0.534

Changing bonds at start, saddle and product (Å; atoms numbered as listed): C7–H12 1.09, 1.39, 2.85; C1–H12 4.17, 1.39, 1.09; C2–C4 2.33, 1.81, 1.47


O=CC1=CNC1 → C=C(C=N)C=O (ring opening)

11
reactant, positions in Å
O -0.071 1.736 -2.079
C 0.361 1.539 -0.958
C 0.110 0.347 -0.194
C 0.526 -0.134 1.007
N 0.017 -1.426 0.838
C -0.605 -0.963 -0.447
H 0.981 2.300 -0.451
H 1.096 0.228 1.849
H -0.566 -1.834 1.556
H -0.286 -1.545 -1.307
H -1.690 -0.908 -0.396

11
transition state, 28 kcal/mol above the reactant
O -0.585 2.279 -1.403
C 0.209 1.741 -0.651
C -0.010 0.452 -0.043
C 0.867 -0.415 0.604
N 0.445 -1.639 0.270
C -1.090 -0.444 -0.309
H 1.165 2.231 -0.400
H 1.686 -0.218 1.287
H 0.607 -2.364 0.974
H -1.630 -0.879 0.519
H -1.605 -0.455 -1.266

11
product, -13 kcal/mol relative to the reactant
O -0.487 2.334 -1.241
C 0.189 1.601 -0.558
C -0.178 0.205 -0.209
C 0.785 -0.565 0.599
N 0.555 -1.767 0.954
C -1.348 -0.302 -0.619
H 1.151 1.956 -0.146
H 1.703 -0.037 0.871
H 1.330 -2.130 1.502
H -1.622 -1.316 -0.368
H -2.021 0.310 -1.203

Changing bonds at start, saddle and product (Å; atoms numbered as listed): N5–C6 1.50, 2.03, 2.87